Computed reactions, easiest found (gas phase, no zero-point energy; products apart; closed-shell steps only; ±0.6 kcal/mol)

Reactant: C=C/C=C(/C)C(C)C(C)C
Product: C/C=C(C)/C=C\CC(C)C
Barrier: 70 kcal/mol
Reaction energy: +2 kcal/mol

Reactant: C=C/C=C(/C)C(C)C(C)C
Product: CC/C=C\C(C)=C\C(C)C
Barrier: 74 kcal/mol
Reaction energy: +2 kcal/mol

Reactant: CCCC12OC1=C2N
Product: CCCC(=O)C1=[C-][NH2+]1
Barrier: 2 kcal/mol
Reaction energy: -16 kcal/mol

Reactant: CCCC12OC1=C2N
Product: CCCC#CN.[C-]#[O+]
Barrier: 27 kcal/mol
Reaction energy: -54 kcal/mol

Reactant: CCCC12OC1=C2N
Product: NC1=C2CCCC1O2
Barrier: 43 kcal/mol
Reaction energy: -32 kcal/mol

Reactant: CCCC12OC1=C2N
Product: CCC[C@@]12O[C@@H]1C2=N
Barrier: 67 kcal/mol
Reaction energy: -14 kcal/mol

Reactant: C#CC(C)(C)C(O)(F)OC
Product: C#CC(C)(C)C(=O)OC.F
Barrier: 31 kcal/mol
Reaction energy: +1 kcal/mol

Reactant: C#CC(C)(C)C(O)(F)OC
Product: C#CC(C)(C)C(=O)F.CO
Barrier: 45 kcal/mol
Reaction energy: +12 kcal/mol

Reactant: C#CC(C)(C)C(O)(F)OC
Product: C=C=C(C)C.COC(=O)F
Barrier: 49 kcal/mol
Reaction energy: +2 kcal/mol

Reactant: C#CC(C)(C)C(O)(F)OC
Product: C#CC(C)(C)C(=O)O.CF
Barrier: 76 kcal/mol
Reaction energy: +5 kcal/mol

Reactant: C#CC(C)(C)C(O)(F)OC
Product: C#CC(C)C.COC(=O)F
Barrier: 85 kcal/mol
Reaction energy: +4 kcal/mol